Substituent effects on [R]C(O)CCC=C, computed (electronic energies, gas phase; products apart; closed-shell steps only; lowest routes found; from a machine-learned potential)

R = carbamoyl: C=CCCC(O)C(N)=O → C=CCC.NC(=O)C=O

R,barrier / kcal/mol,reaction energy / kcal/mol
amino,80.8 ± 0.5,-0.4 ± 0.5
phenyl,88.3 ± 0.5,+10.9 ± 0.5
carbamoyl,91.0 ± 0.6,+17.8 ± 0.6
trimethylsilyl,91.2 ± 0.7,+18.4 ± 0.7
2-hydroxyethyl,92.3 ± 0.4,+13.5 ± 0.4
H,93.7 ± 0.3,+18.8 ± 0.2
4-aminophenyl,94.7 ± 0.9,+9.1 ± 0.9